Easiest reactions found, calculated (gas phase, no zero-point energy; products apart; closed-shell steps only; machine-learned potential)

# CC(=O)OC1CC1
- C=CCOC(C)=O: barrier 56.5 ± 0.3 kcal/mol; reaction energy -7.0 ± 0.3 kcal/mol
- C1=CC1.CC(=O)O: barrier 64.1 ± 0.3 kcal/mol; reaction energy 39.8 ± 0.3 kcal/mol
- CC(=O)CCC=O: barrier 66.7 ± 0.3 kcal/mol; reaction energy -10.1 ± 0.3 kcal/mol
- C/C=C/OC(C)=O: barrier 69.7 ± 2.0 kcal/mol; reaction energy -9.6 ± 0.3 kcal/mol
- C=C(C)OC(C)=O: barrier 69.9 ± 0.3 kcal/mol; reaction energy -10.3 ± 0.3 kcal/mol
- C=C(O)OC1CC1: barrier 74.2 ± 0.3 kcal/mol; reaction energy 24.9 ± 0.3 kcal/mol
- C=C=O.OC1CC1: barrier 76.1 ± 0.3 kcal/mol; reaction energy 39.3 ± 0.3 kcal/mol

# CCO[C@@H](Cl)[C@H]1C[C@@H]1C
- C=C(C)CC(Cl)OCC: barrier 72.4 ± 0.6 kcal/mol; reaction energy -6.1 ± 0.6 kcal/mol
- CCOC(Cl)C=C(C)C: barrier 73.9 ± 2.1 kcal/mol; reaction energy -7.0 ± 0.6 kcal/mol
- CCO/C(Cl)=C\C(C)C: barrier 81.0 ± 2.1 kcal/mol; reaction energy -3.8 ± 0.6 kcal/mol

# CS(=O)(=O)[C@@H]1C[C@H]1CCl
- C=S(=O)(O)C1CC1CCl: barrier 65.5 ± 0.6 kcal/mol; reaction energy 48.2 ± 0.6 kcal/mol
- CS(=O)(O)=C1CC1CCl: barrier 67.7 ± 0.6 kcal/mol; reaction energy 55.2 ± 0.6 kcal/mol
- CS1(=O)=CCC(CCl)O1: barrier 72.3 ± 2.1 kcal/mol; reaction energy 35.6 ± 0.6 kcal/mol
- CS1(=O)=CC(CCl)CO1: barrier 78.7 ± 2.1 kcal/mol; reaction energy 35.5 ± 0.6 kcal/mol
- C=C(C=S(C)(=O)O)CCl: barrier 79.0 ± 0.6 kcal/mol; reaction energy 37.2 ± 0.6 kcal/mol

# CCC(=O)P(C)O
- CCC(C)(O)P=O: barrier 34.6 ± 0.5 kcal/mol; reaction energy 11.4 ± 0.5 kcal/mol
- C=PC(=O)CC.O: barrier 62.1 ± 0.5 kcal/mol; reaction energy 38.6 ± 0.5 kcal/mol
- CCC1(O)CP1O: barrier 68.3 ± 0.6 kcal/mol; reaction energy 16.5 ± 0.5 kcal/mol
- C/C=C(\O)P(C)O: barrier 74.1 ± 0.5 kcal/mol; reaction energy 8.5 ± 0.5 kcal/mol
- C.CCC(=O)P=O: barrier 77.7 ± 0.5 kcal/mol; reaction energy 26.9 ± 0.5 kcal/mol

# N[C@@H](C=O)C[C@H]1CO1
- CC(=O)CC(N)C=O: barrier 61.9 ± 2.1 kcal/mol; reaction energy -29.7 ± 0.6 kcal/mol
- NC(C=O)CCC=O: barrier 62.8 ± 2.1 kcal/mol; reaction energy -21.6 ± 0.6 kcal/mol
- CC1CO1.N=CC=O: barrier 108.2 ± 0.6 kcal/mol; reaction energy 20.1 ± 0.6 kcal/mol

# CC[C@@H]1C[C@H]1Cl
- C=CC(Cl)CC: barrier 51.4 ± 2.0 kcal/mol; reaction energy -8.0 ± 0.4 kcal/mol
- C/C=C/CCCl: barrier 68.6 ± 0.4 kcal/mol; reaction energy -8.4 ± 0.4 kcal/mol
- CC/C(C)=C\Cl: barrier 70.7 ± 2.1 kcal/mol; reaction energy -9.9 ± 0.4 kcal/mol
- CCC/C=C/Cl: barrier 71.5 ± 2.1 kcal/mol; reaction energy -6.5 ± 0.4 kcal/mol
- CC/C=C/CCl: barrier 71.6 ± 2.0 kcal/mol; reaction energy -7.5 ± 0.4 kcal/mol
- C=C(Cl)CCC: barrier 73.5 ± 2.0 kcal/mol; reaction energy -9.1 ± 0.4 kcal/mol
- CCC1=CC1.Cl: barrier 77.5 ± 0.4 kcal/mol; reaction energy 40.3 ± 0.4 kcal/mol
- CCC1C=C1.Cl: barrier 79.2 ± 0.4 kcal/mol; reaction energy 43.8 ± 0.4 kcal/mol